Easiest reactions found, calculated (gas phase, electronic energies; reactants and products apart; closed-shell steps only)

**CNC(O)(C=N)C1(O)C=C1**

| product | barrier (kJ/mol) | reaction energy (kJ/mol) | kind |
|---|---|---|---|
| CN.N=CC(=O)C1(O)C=C1 | 153 ± 3 | +63 ± 3 | loss of methylamine |
| C=CC(=O)C(O)(C=N)NC | 157 ± 3 | -172 ± 3 |  |
| C=NC(O)(C=N)C1(O)CC1 | 191 ± 3 | -123 ± 3 |  |
| C/N=C(\O)C=N.OC1=CC1 | 200 ± 3 | +72 ± 3 |  |
| C/N=C(/C=N)C1(O)C=C1.O | 251 ± 3 | +42 ± 3 | loss of water |


**C/C=C/C(O)OC**

| product | barrier (kJ/mol) | reaction energy (kJ/mol) | kind |
|---|---|---|---|
| C/C=C/C=O.CO | 187 ± 1 | +41 ± 1 | loss of methanol |
| C=O.CC/C=C/O | 213 ± 1 | +66 ± 1 | loss of formaldehyde |
| CC[C@H]1O[C@H]1OC | 307 ± 1 | +53 ± 1 |  |
| CC=C=COC.O | 326 ± 1 | +128 ± 1 | loss of water |
| C=C/C=C/OC.O | 334 ± 1 | +60 ± 1 | loss of water |


**O/C(Cl)=C\OC1COCN1**

| product | barrier (kJ/mol) | reaction energy (kJ/mol) | kind |
|---|---|---|---|
| C1=NCOC1.O/C=C(\O)Cl | 160 ± 3 | +28 ± 3 |  |
| C=NC(CO)O/C=C(\O)Cl | 245 ± 3 | +14 ± 3 |  |


**CC(C)(N)/C=C/CN**

| product | barrier (kJ/mol) | reaction energy (kJ/mol) | kind |
|---|---|---|---|
| CC(C)(N)[C@H]1C[C@@H]1N | 306 ± 2 | +19 ± 2 |  |
| CC(C)=C/C=C/N.N | 323 ± 2 | +24 ± 2 | loss of ammonia |
| C=CC(C)(C)N.C=N | 439 ± 2 | +95 ± 2 |  |


**C=c1osc(=S)c1=C.CC(P)C=O**

| product | barrier (kJ/mol) | reaction energy (kJ/mol) | kind |
|---|---|---|---|
| C[C@H](P)[C@@H]1Cc2osc(=S)c2CO1 | 64 ± 4 | -158 ± 4 | [4+2] cycloaddition |
| C[C@H](P)[C@H]1Cc2osc(=S)c2CO1 | 75 ± 4 | -156 ± 4 | [4+2] cycloaddition |
| C=C1C(=S)SOC1(C)O/C=C(\C)P | 131 ± 4 | -50 ± 4 | addition |


**C[C@H]1C[C@H](CCF)[C@H](O)C1=S**

| product | barrier (kJ/mol) | reaction energy (kJ/mol) | kind |
|---|---|---|---|
| CC1=C(S)[C@@H](O)[C@@H](CCF)C1 | 214 ± 3 | +6 ± 3 |  |
| C[C@H]1C[C@H](CCF)[C@@H]2O[C@]12S | 243 ± 3 | +61 ± 3 |  |
| C=C[C@H]1C[C@H](C)C(=S)[C@H]1O.F | 268 ± 3 | +66 ± 3 | loss of hydrogen fluoride |
| C=CC[C@H](CCF)[C@H](O)C=S | 275 ± 3 | +110 ± 3 |  |
| CC(CCCCF)C(=S)C=O | 397 ± 3 | +51 ± 3 |  |


**CC(C)(/C=C/SN)CO**

| product | barrier (kJ/mol) | reaction energy (kJ/mol) | kind |
|---|---|---|---|
| CC(C)(CO)C(N)C=S | 264 ± 9 | -23 ± 3 | [1,3] shift of a group |
| CC1(C)COC(SN)C1 | 285 ± 3 | -51 ± 3 |  |
| CC(C)(CO)CC=S=N | 320 ± 3 | +53 ± 3 | [1,4] hydrogen shift |
| C=O.CC(C)/C=C/SN | 390 ± 3 | +89 ± 3 | loss of formaldehyde |
| CCC(C)(O)/C=C/SN | 422 ± 3 | -10 ± 3 |  |


**CC1(C)ONCOC1F**

| product | barrier (kJ/mol) | reaction energy (kJ/mol) | kind |
|---|---|---|---|
| C=NOC(C)(C)C(O)F | 219 ± 3 | 0 ± 3 |  |
| C=C(C)C(F)OCNO | 282 ± 3 | +54 ± 3 |  |
| CC1(C)O[C@H](N)O[C@H]1F | 327 ± 3 | -185 ± 3 |  |